[1,6] hydrogen shift, calculated (gas phase, no zero-point energy; closed-shell steps only; machine-learned potential)

(reaction energy, barrier; kJ/mol)
- O=CC(=O)SC#CNO → [O-]/C=C(/O)[S+]=C=C=NO: 109 ± 9, 161 ± 3
- C=CN=C=C(N)CC → C/C=N\[C]C(=N)CC: 35 ± 2, 243 ± 3
- C=CC(=C=NC)CO → C=N[C]/C(=C\C)CO: 84 ± 2, 246 ± 2
- C/N=C1/OCC2=CCN(C)B21 → C=NC1=[O+]CC2=[B-]1N(C)CC2: 151 ± 3, 348 ± 3